Computed reactions, easiest found (gas phase, electronic energies; reactants and products apart; closed-shell steps only; from a machine-learned potential)

CCC(CC)C(=S)C(C)=N

| product | reaction energy (kcal/mol) | barrier (kcal/mol) | kind |
|---|---|---|---|
| C=C.CC/C=C(\S)C(C)=N | +27.1 ± 0.7 | 48.3 ± 0.7 | loss of ethylene |
| C=C(N)C(=S)C(CC)CC | +1.0 ± 0.7 | 69.4 ± 0.7 | [1,3] hydrogen shift |
| CC#N.CCC(C=S)CC | +9.3 ± 0.7 | 99.4 ± 0.7 |  |

---

SC1=CCSC1.S[Si@H]1O[C@H]1Cl

| product | reaction energy (kcal/mol) | barrier (kcal/mol) | kind |
|---|---|---|---|
| [O-][Si@H](S)[C@H](Cl)[C@H]1CSCC1=[SH+] | -1.9 ± 0.8 | 31.7 ± 0.8 |  |
| O[Si@H](S)[C@H](Cl)[C@@H]1CSC=C1S | -58.1 ± 0.8 | 33.3 ± 0.8 |  |
| S[C@@H]1CSC[C@H]1S[Si@H]1O[C@H]1Cl | -20.6 ± 0.8 | 43.8 ± 0.8 | addition |

---

F[C@]12C[Si@H]1S2.OCSC[SiH3]

| product | reaction energy (kcal/mol) | barrier (kcal/mol) | kind |
|---|---|---|---|
| OC[S+](C[SiH3])[Si-]1CC(F)S1 | -29.6 ± 0.7 | 14.9 ± 0.7 |  |
| FC(=S)C[SiH-][OH+]CSC[SiH3] | -9.8 ± 0.7 | 16.2 ± 0.7 |  |

---

C=C(C)OC(CN)COC

| product | reaction energy (kcal/mol) | barrier (kcal/mol) | kind |
|---|---|---|---|
| CC(C)=O.COC/C=C/N | -0.5 ± 0.7 | 47.2 ± 0.7 | loss of acetone |
| CC(C)=O.CO/C=C\CN | +2.5 ± 0.7 | 48.2 ± 0.7 | loss of acetone |
| C=C(C)OC(=C)CN.CO | +15.0 ± 0.7 | 77.9 ± 0.7 | loss of methanol |
| C#CC.COCC(O)CN | +29.1 ± 0.7 | 83.8 ± 0.7 |  |
| C=C(C)OCCOC.C=N | +23.0 ± 0.7 | 108.6 ± 0.7 |  |

---

C=CC(C)(NC)NO

| product | reaction energy (kcal/mol) | barrier (kcal/mol) | kind |
|---|---|---|---|
| C/C=C(\C)NO.C=N | +14.1 ± 0.6 | 55.1 ± 0.6 |  |
| C=CC(C)(NC)[NH2+][O-] | +16.7 ± 0.6 | 55.8 ± 0.6 |  |
| CN[C@]1(C)[C@H](C)N1O | +5.0 ± 0.6 | 62.1 ± 0.6 |  |
| CN[C@]1(C)NO[C@H]1C | +1.2 ± 0.6 | 68.4 ± 0.6 |  |
| C=CC(O)(NC)NC | -34.5 ± 0.6 | 70.3 ± 0.6 |  |
| CNC1(C)CCON1 | -13.5 ± 0.6 | 74.6 ± 0.6 |  |

---

COC1=NCC(C)C(=S)N1C

| product | reaction energy (kcal/mol) | barrier (kcal/mol) | kind |
|---|---|---|---|
| COC1=[N+](C)[C@H]([S-])[C@@H](C)C=N1 | +36.2 ± 0.8 | 59.9 ± 0.8 | hydrogen shift |
| COC1=[N+](C)C([S-])=C(C)CN1 | +31.4 ± 0.8 | 60.2 ± 0.8 | hydrogen shift |
| COC1=NCC(C)=C(S)N1C | +17.1 ± 0.8 | 65.7 ± 0.8 | [1,3] hydrogen shift |
| C=O.CC1CN[C]N(C)C1=S | +48.9 ± 0.8 | 86.0 ± 0.8 | loss of formaldehyde |
| C=CC(=S)N(C)C(N=C)OC | +40.9 ± 0.8 | 90.6 ± 0.8 |  |

---

CC(=O)C(C)S.N=C1CC=C1Cl

| product | reaction energy (kcal/mol) | barrier (kcal/mol) | kind |
|---|---|---|---|
| CC(=O)[C@H](C)S[C@H]1CC(N)=C1Cl | -24.4 ± 0.8 | 37.2 ± 0.8 | addition |
| CC(=O)[C@H](C)S[C@@]1(Cl)CCC1=N | -23.3 ± 0.8 | 38.5 ± 2.2 | addition |
| C[C@H](S)[C@](C)(O)[C@]1(Cl)C=CC1=N | -10.6 ± 0.8 | 43.0 ± 0.9 | addition |
| C[C@@H](O[C@@]1(Cl)C=CC1=N)[C@H](C)S | -1.8 ± 0.8 | 49.2 ± 0.8 | addition |
| CC(=O)[C@H](C)S[C@H]1CC(=N)[C@@H]1Cl | -23.9 ± 0.8 | 51.2 ± 0.8 | addition |

---

C=C(C)C(C)(O)C(O)=C=CC

| product | reaction energy (kcal/mol) | barrier (kcal/mol) | kind |
|---|---|---|---|
| CC(C)=C(C)O.CC=C=C=O | +13.6 ± 0.4 | 38.1 ± 0.5 |  |
| C/C=C1/C[C@H](C)[C@](C)(O)C1=O | -46.1 ± 0.5 | 64.1 ± 2.0 |  |
| C=C1C[C@H](C)C=C(O)[C@]1(C)O | -35.1 ± 0.5 | 73.4 ± 0.4 |  |
| C=C(C)C1(C)OC(CC)=C1O | -1.5 ± 0.5 | 76.0 ± 0.6 |  |